Loss of methylamine, calculated barrier and reaction energy (gas phase, electronic energies; products apart; closed-shell steps only; ±2 kJ/mol)

(barrier, reaction energy; kJ/mol)
C=C(C)C(C)C(=N)NC → C=C(C)C(C)C#N.CN: 292, +64
CNN1CC(O)C1 → CN.OC1C=NC1: 272, -3
CNCCC(C)(C)C → C=CC(C)(C)C.CN: 294, +74
NCCPCF → C=PCF.CN: 321, +108
CC[C@@](N)(NC)[C@H](O)F → CCC(=N)C(O)F.CN: 240, +62
COC(N)(N)N=O → CN.NC(=O)N=O: 287, +7